Computed reactant, transition state and product (electronic energies, gas phase; ±0.019 eV)

O=C1CC1(O)S → C=C(O)C(=O)S

Start (Å)
O 0.81 2.08 1.13
C 0.38 1.22 0.43
C -0.32 0.83 -0.81
C 0.01 -0.22 0.29
O -1.11 -0.70 0.96
S 1.37 -1.34 0.00
H -1.37 1.11 -0.87
H 0.22 0.77 -1.74
H -0.83 -0.97 1.84
H 0.74 -2.09 -0.92

Saddle point (Å), 0.46 eV above the start
O 0.15 1.74 1.43
C 0.33 1.04 0.45
C -0.14 1.08 -0.89
C 0.18 -0.39 0.35
O -0.70 -0.96 1.20
S 1.28 -1.49 -0.45
H -1.01 1.68 -1.11
H 0.42 0.65 -1.71
H -0.96 -0.28 1.83
H 0.35 -2.38 -0.79

Product (Å), -1.70 eV from the start
O -0.86 1.31 1.18
C -0.22 0.70 0.17
C 0.18 1.35 -0.93
C -0.01 -0.76 0.40
O -0.41 -1.26 1.43
S 0.83 -1.67 -0.86
H -0.00 2.40 -1.04
H 0.69 0.82 -1.72
H -1.04 0.62 1.84
H 0.73 -2.82 -0.18

Changing bonds at start, saddle and product (Å; atoms numbered as listed): C3-C4 1.56, 1.95, 2.50; O5-H9 0.96, 0.97, 2.03; O1-H9 3.54, 2.34, 0.97